Nc1ccc[nH]1 with 15 partners: lowest calculated barriers found (gas phase, electronic energies; relative to separate molecules; products apart, ions in contact; ±0.7 kcal/mol)

- hydrogen bromide → [Br-].[NH2+]=C1CC=CN1 (barrier 2 kcal/mol, reaction energy -7 kcal/mol)
- nitrone → CN1C[C@H]2C=C(N)N[C@H]2O1 (barrier 22 kcal/mol, reaction energy -19 kcal/mol)
- hydrogen sulfide → NC1=NCC=C1.S (barrier 24 kcal/mol, reaction energy 4 kcal/mol)
- cyclopentadiene → NC1=C[C@H]2[C@@H](N1)[C@H]1C=C[C@@H]2C1 (barrier 25 kcal/mol, reaction energy -11 kcal/mol)
- isoprene → C=C(C)[C@H]1C[C@H]2C=C[C@]1(N)N2 (barrier 27 kcal/mol, reaction energy -3 kcal/mol)
- 1-methoxybutadiene → CO/C=C/[C@H]1C[C@@]2(N)C=C[C@@H]1N2 (barrier 30 kcal/mol, reaction energy -3 kcal/mol)
- hydroxyborane → Nc1cccn1BO.[H][H] (barrier 30 kcal/mol, reaction energy -21 kcal/mol)
- acetic acid → CC(=O)OC1CC=C(N)N1 (barrier 31 kcal/mol, reaction energy 1 kcal/mol)
- furan → N[C@]12C=C[C@H](N1)[C@@H]1C=CO[C@@H]12 (barrier 32 kcal/mol, reaction energy 5 kcal/mol)
- vinyl alcohol → N[C@]12C=C[C@H](N1)[C@@H](O)C2 (barrier 32 kcal/mol, reaction energy -6 kcal/mol)
- phenol → NC1=CC[C@H]([C@@H]2C=CC=CC2=O)N1 (barrier 37 kcal/mol, reaction energy 13 kcal/mol)
- methyl vinyl ether → CO[C@H](C)[C@@H]1C=CN=C1N (barrier 39 kcal/mol, reaction energy -19 kcal/mol)
- methyl hydroperoxide → CO.[O-][NH2+]c1ccc[nH]1 (barrier 40 kcal/mol, reaction energy -1 kcal/mol)
- pyrrole → N=C1NC=C[C@H]1[C@@H]1CC=CN1 (barrier 41 kcal/mol, reaction energy 6 kcal/mol)
- methylenetrimethylphosphorane → CP1(C)(C)CC2NC(N)=CC21 (barrier 43 kcal/mol, reaction energy 8 kcal/mol)